Reactions found by calculation (gas phase, electronic energies; products apart; closed-shell steps only)

reactant: CC(S)[CH:1]1[CH2:2][S:3][CH2:4]1
product: CC(S)[CH:1]=[CH2:2].[S:3]=[CH2:4]
bonds: broken C1-C4, C2-S3
reaction energy: 30 ± 1 kcal/mol
barrier: 62 ± 2 kcal/mol

reactant: C1SCC1[CH:2]([CH3:1])[SH:3]
product: C1SCC1[CH:2]=[CH2:1].[SH2:3]
bonds: broken C1-H4, C2-S3; formed S3-H4
reaction energy: 23 ± 1 kcal/mol
barrier: 68 ± 1 kcal/mol

reactant: C[CH:1](S)[CH:2]1[CH2:3][S:4][CH2:5]1
product: C[CH2:1]S.[CH:2](=[CH2:3])[CH:5]=[S:4]
bonds: broken C1-C2, C3-S4, C5-H6; formed C1-H6
reaction energy: 23 ± 1 kcal/mol
barrier: 82 ± 2 kcal/mol

reactant: C[CH:1]([SH:2])[CH:3]1CSC1
product: C[CH2:1][C:3]1([SH:2])CSC1
bonds: broken C1-S2, C3-H4; formed C1-H4, S2-C3
reaction energy: 0 ± 1 kcal/mol
barrier: 90 ± 1 kcal/mol

reactant: Cc1ccc([CH:3]2[CH2:1][NH+:2]2[B-:4](F)(F)F)cc1
product: Cc1ccc(/[CH:3]=[NH+:2]/[CH2:1][B-:4](F)(F)F)cc1
bonds: broken C1-C3, N2-B4; formed C1-B4
reaction energy: 16 ± 1 kcal/mol
barrier: 57 ± 2 kcal/mol

reactant: Cc1ccc([CH:3]2[CH2:1][NH+:2]2[B-](F)(F)F)cc1
product: Cc1ccc(/[CH:3]=[N+:2](/[B-](F)(F)F)[CH3:1])cc1
bonds: broken C1-C3, N2-H4; formed C1-H4
reaction energy: -11 ± 1 kcal/mol
barrier: 67 ± 1 kcal/mol

reactant: C[C@H]1OS[C@H](C)[C@@:1]([NH2:2])([Cl:3])O1
product: C[C@H]1OS[C@H](C)[C:1](=[NH:2])O1.[ClH:3]
bonds: broken C1-Cl3, N2-H4; formed Cl3-H4
reaction energy: 11 ± 1 kcal/mol
barrier: 21 ± 1 kcal/mol

reactant: C[C@H]1S[O:3][C@H:2]([CH3:1])O[C@]1(N)Cl
product: C[C@@H](S[OH:3])[C@@](N)(Cl)O[CH:2]=[CH2:1]
bonds: broken C1-H4, C2-O3; formed O3-H4
reaction energy: 19 ± 1 kcal/mol
barrier: 62 ± 1 kcal/mol

reactant: C[C@@H]1[C@@](N)(Cl)O[C@@H:1](C)[O:2][S:3]1
product: C[C@H]([C@@](N)(Cl)O[C:1](C)=[O:2])[SH:3]
bonds: broken C1-H4, O2-S3; formed S3-H4
reaction energy: -21 ± 1 kcal/mol
barrier: 71 ± 2 kcal/mol

reactant: CC(C)(C)/[O+]=C(\F)[CH2:1]C[NH2:2]
product: CC(C)(C)O/C(F)=[CH:1]\C[NH3+:2]
bonds: broken C1-H3; formed N2-H3
reaction energy: -4 ± 1 kcal/mol
barrier: 33 ± 1 kcal/mol

reactant: C[C@H:3]([C@@:2](CF)(N=[CH2:1])C(=O)Br)[OH:4]
product: C[CH:3]=[O:4].O=C(Br)/[C:2](CF)=N/[CH3:1]
bonds: broken C2-C3, O4-H5; formed C1-H5
reaction energy: 15 ± 1 kcal/mol
barrier: 50 ± 1 kcal/mol

reactant: C[C@H:3]([C@@:2](CF)(N=[CH2:1])C(=O)Br)[OH:4]
product: C[CH:3]=[O:4].O=C(Br)/[C:2](CF)=N\[CH3:1]
bonds: broken C2-C3, O4-H5; formed C1-H5
reaction energy: 16 ± 1 kcal/mol
barrier: 52 ± 1 kcal/mol

reactant: C[C@@H:1]([SH:2])[O:3][C@@H](N)Br
product: C[CH:1]=[S:2].NC(Br)[OH:3]
bonds: broken C1-O3, S2-H4; formed O3-H4
reaction energy: 15 ± 1 kcal/mol
barrier: 44 ± 1 kcal/mol

reactant: N[C@@H](Br)[O:3][C@H:2](S)[CH3:1]
product: NC(Br)[OH:3].S[CH:2]=[CH2:1]
bonds: broken C1-H4, C2-O3; formed O3-H4
reaction energy: 18 ± 1 kcal/mol
barrier: 62 ± 1 kcal/mol

reactant: N[C@@H](Br)O[C@@H:2]([CH3:1])[SH:3]
product: NC(Br)O[CH:2]=[CH2:1].[SH2:3]
bonds: broken C1-H4, C2-S3; formed S3-H4
reaction energy: 22 ± 1 kcal/mol
barrier: 63 ± 1 kcal/mol

reactant: CCP(/C(F)=C/Cl)C([NH2:1])[SH:2]
product: CCP(/C(F)=C/Cl)C([NH3+:1])[S-:2]
bonds: broken S2-H3; formed N1-H3
reaction energy: 19 ± 1 kcal/mol
barrier: 35 ± 1 kcal/mol

reactant: CCP(/C(F)=C/Cl)[CH:1]([NH2:2])[SH:3]
product: CCP(/C(F)=C/Cl)[CH:1]=[NH:2].[SH2:3]
bonds: broken C1-S3, N2-H4; formed S3-H4
reaction energy: 20 ± 1 kcal/mol
barrier: 45 ± 1 kcal/mol

reactant: CC[P:1](/C(F)=[CH:2]/Cl)[CH:3](S)[NH2:4]
product: CC/[P:1]=C(\F)[CH2:2]Cl.S[CH:3]=[NH:4]
bonds: broken P1-C3, N4-H5; formed C2-H5
reaction energy: 21 ± 1 kcal/mol
barrier: 50 ± 1 kcal/mol

reactant: NC(S)[P:3](/C(F)=[CH:4]/Cl)[CH2:2][CH3:1]
product: NC(S)/[P:3]=C(\F)[CH2:4]Cl.[CH2:1]=[CH2:2]
bonds: broken C1-H5, C2-P3; formed C4-H5
reaction energy: 33 ± 1 kcal/mol
barrier: 61 ± 1 kcal/mol

reactant: C/[C:1](F)=C1/CCCC[NH:2]1
product: C[CH:1](F)C1=[N:2]CCCC1
bonds: broken N2-H3; formed C1-H3
reaction energy: -6 ± 1 kcal/mol
barrier: 61 ± 1 kcal/mol

reactant: C/[C:1](F)=C1/CC[CH2:2][CH2:3][NH:4]1
product: C[CH:1](F)C(CC[CH:2]=[CH2:3])=[NH:4]
bonds: broken C2-H5, C3-N4; formed C1-H5
reaction energy: 11 ± 1 kcal/mol
barrier: 68 ± 1 kcal/mol

reactant: C1CC/C(=[C:2](/[CH3:1])[F:3])NC1
product: C1CCC(=[C:2]=[CH2:1])NC1.[FH:3]
bonds: broken C1-H4, C2-F3; formed F3-H4
reaction energy: 27 ± 1 kcal/mol
barrier: 71 ± 1 kcal/mol

reactant: C/C(F)=C1/[CH2:1]CCC[NH:2]1
product: C/C(F)=C1/[CH-:1]CCC[NH2+:2]1
bonds: broken C1-H3; formed N2-H3
reaction energy: 65 ± 1 kcal/mol
barrier: 79 ± 1 kcal/mol

reactant: C/C(F)=C1/CC[CH2:1][CH2:2][NH:3]1
product: C/C(F)=C(/CC[CH:1]=[CH2:2])[NH2:3]
bonds: broken C1-H4, C2-N3; formed N3-H4
reaction energy: 16 ± 1 kcal/mol
barrier: 80 ± 1 kcal/mol